Calculated reactions (gas phase, no zero-point energy; ±0.8 kcal/mol)

reactant: C[CH2:4][CH2:3][O:2]C(CC(F)(F)F)=[S:1]
product: C[CH:4]=[CH2:3].FC(F)(F)CC([SH:1])=[O:2]
bonds: broken O2–C3, C4–H5; formed S1–H5
barrier: 46.1 kcal/mol

reactant: CC[CH2:3][O:2]C(CC(F)(F)F)=[S:1]
product: CC[CH2:3][S:1]C(CC(F)(F)F)=[O:2]
bonds: broken O2–C3; formed S1–C3
barrier: 49.7 kcal/mol

reactant: CCCOC(=S)[CH2:1][C:2](F)(F)[F:3]
product: CCCOC(=S)[CH:1]=[C:2](F)F.[FH:3]
bonds: broken C1–H4, C2–F3; formed F3–H4
barrier: 71.8 kcal/mol

reactant: CC[CH2:3][O:2][C:1](=S)CC(F)(F)F
product: CC[CH:3]=[O:2].FC(F)(F)C[CH:1]=S
bonds: broken C1–O2, C3–H4; formed C1–H4
barrier: 73.4 kcal/mol